Substituent effects on [R]COOC (loss of methanol), calculated (electronic energies, gas phase; products apart; closed-shell steps only; lowest routes found; from a machine-learned potential)

R = dimethylphosphino: COOCP(C)C → CO.CP(C)C=O

R,barrier / kcal/mol,reaction energy / kcal/mol
amino,44 ± 2,-62 ± 1
hydroxymethyl,43 ± 2,-49 ± 1
4-pyridyl,41 ± 2,-50 ± 1
carboxy,41 ± 2,-44 ± 1
nitro,42 ± 2,-42 ± 1
ethynyl,40 ± 2,-47 ± 1
dimethylphosphino,38 ± 2,-47 ± 1